Calculated barriers (gas phase, electronic energies; relative to separate molecules; closed-shell steps only)

Reactant: CCOP(O)C(C)C
Product: CC(C)P=O.CCO
Barrier: 40.6 ± 0.6 kcal/mol

Reactant: CCOP(O)C(C)C
Product: CCC.CCOP=O
Barrier: 64.6 ± 0.6 kcal/mol

Reactant: CCOP(O)C(C)C
Product: C=C.CC(C)P(O)O
Barrier: 67.9 ± 0.6 kcal/mol

Reactant: CCOP(O)C(C)C
Product: CC(C)PO.CC=O
Barrier: 70.5 ± 0.6 kcal/mol

Reactant: NO.O=C(O)CF
Product: ONC(O)(O)CF
Barrier: 34.4 ± 0.5 kcal/mol

Reactant: NO.O=C(O)CF
Product: O.O=C(CF)NO
Barrier: 34.8 ± 0.5 kcal/mol

Reactant: NO.O=C(O)CF
Product: NOC(=O)CF.O
Barrier: 46.4 ± 0.5 kcal/mol

Reactant: C=CC(C)CCBr
Product: Br.C=CC(C)C=C
Barrier: 58.1 ± 0.5 kcal/mol

Reactant: C=CC(C)CCBr
Product: C/C=C/C.C=CBr
Barrier: 59.4 ± 0.5 kcal/mol

Reactant: C=CC(C)CCBr
Product: C/C=C/CBr.C=C
Barrier: 70.4 ± 2.1 kcal/mol

Reactant: C=CC(C)CCBr
Product: C[C@H]1C[C@H]1CCBr
Barrier: 85.1 ± 0.5 kcal/mol

Reactant: C=CC(C)CCBr
Product: C[C@H]1CC[C@H](Br)C1
Barrier: 99.3 ± 0.5 kcal/mol

Reactant: C=CC(C)CCBr
Product: C#C.CCCCBr
Barrier: 115.0 ± 2.1 kcal/mol

Reactant: CCC(=O)SC#C/C=C/CN
Product: CCC(=O)SC#C[C@H]1C[C@H]1N
Barrier: 65.7 ± 0.8 kcal/mol

Reactant: CCC(=O)SC#C/C=C/CN
Product: C=CC#CSC(=O)CC.C=N
Barrier: 107.7 ± 0.8 kcal/mol